Computed reactions and their energies (electronic energies, gas phase; relative to the pair in contact; products in contact; machine-learned potential)

CC(C)(C)CN=[C:1]=S.N#[C-:2]>>CC(C)(C)C/N=[C:1](/[S-])[C:2]#N
formed C1–C2
reaction energy -13.7 ± 0.7 kcal/mol

CC(C)(C)[CH2:1][N:2]=C=S.N#[C-:3]>>CC(C)(C)[CH2:1][C:3]#N.[S-]C#[N:2]
broken C1–N2; formed C1–C3
reaction energy -36.7 ± 0.7 kcal/mol

CC(C)([CH2:1][N:2]=C=S)[CH3:3].[C-]#[N:4]>>CC1(C)[CH2:1][CH2:3]1.[C-]#[NH+:4].[S-]C#[N:2]
broken C1–N2, C3–H5; formed C1–C3, H5–N4
reaction energy +15.6 ± 0.7 kcal/mol

---

S=C=[N:1]CS.[NH2+]=[CH2:2]>>N[CH2:2][N:1](C#[S+])CS
formed N1–C2
reaction energy +4.1 ± 0.5 kcal/mol

S=C=NC[SH:1].[CH2:2]=[NH2+:3]>>S=C=NC[S:1][CH2:2][NH3+:3]
broken S1–H4; formed S1–C2, H4–N3
reaction energy -14.9 ± 0.5 kcal/mol

---

CC(=O)[CH2:1]CN=C=S.N#C[CH2-:2]>>C/C([O-])=[CH:1]/CN=C=S.N#C[CH3:2]
broken C1–H3; formed H3–C2
reaction energy -16.1 ± 0.8 kcal/mol

CC(=O)C[CH2:1][N:2]=C=S.N#C[CH2-:3]>>CC(=O)C[CH2:1][CH2:3]C#N.[S-]C#[N:2]
broken C1–N2; formed C1–C3
reaction energy -52.2 ± 0.8 kcal/mol

---

C[C:2]#[O+].S=C=[N:1]CCl>>C[C:2](=O)[N:1](C#[S+])CCl
formed N1–C2
reaction energy -8.1 ± 0.6 kcal/mol

C[C:3]#[O+].S=C=N[CH2:1][Cl:2]>>C[C:3](=O)[Cl:2].[S+]#CN=[CH2:1]
broken C1–Cl2; formed Cl2–C3
reaction energy +3.5 ± 0.6 kcal/mol

---

O=[N+]([O-])/C=C/[CH:1]1C[O:2]1.[O-][N+]([O-])=[CH2:3]>>O=[N+]([O-])/C=C/[CH:1](C[O-:2])[CH2:3][N+](=O)[O-]
broken C1–O2; formed C1–C3
reaction energy -22.6 ± 0.8 kcal/mol

O=[N+]([O-])/[CH:1]=C/[CH:2]1C[O:3]1.[O-][N+]([O-])=[CH2:4]>>O=[N+]([O-])[CH:1](/C=[CH:2]/C[O-:3])[CH2:4][N+](=O)[O-]
broken C2–O3; formed C1–C4
reaction energy -9.9 ± 0.8 kcal/mol

O=[N+]([O-])/C=C/C1[CH2:1][O:2]1.[O-][N+]([O-])=[CH2:3]>>O=[N+]([O-])/C=C/C([CH2:1][CH2:3][N+](=O)[O-])[O-:2]
broken C1–O2; formed C1–C3
reaction energy -28.4 ± 0.8 kcal/mol

O=[N+:1](/C=C/C1CO1)[O-:2].[O-][N+:4]([O-])=[CH2:3]>>O=[N:1]/C=C/C1CO1.O=[N:4][O-].[O:2]=[CH2:3]
broken N1–O2, C3–N4; formed O2–C3
reaction energy -17.5 ± 0.9 kcal/mol

O=[N+]([O-])/C=C/[CH:1]1[CH2:2][O:3]1.[O-][N+]([O-])=[CH2:4]>>O=[N+]([O-])/C=C/[C:1](=[CH2:2])[O-:3].O=[N+]([O-])[CH3:4]
broken C1–H5, C2–O3; formed H5–C4
reaction energy -28.4 ± 0.8 kcal/mol

---

NC(=O)C[N:1]=C=S.O=[N+:2]=O>>NC(=O)C[N:1](C#[S+])[N+:2](=O)[O-]
formed N1–N2
reaction energy -13.5 ± 0.7 kcal/mol

---

O=[N+:2]=[O:3].S=C=[N:1]COc1ccccc1>>[O+]#[N:2].[S+]#C[N:1](COc1ccccc1)[O-:3]
broken N2–O3; formed N1–O3
reaction energy +3.6 ± 1.0 kcal/mol

---

N#C[CH2-:2].S=C=N[CH3:1]>>N#C[CH3:2].S=[C-]N=[CH2:1]
broken C1–H3; formed H3–C2
reaction energy +2.0 ± 0.5 kcal/mol

N#C[CH2-:3].S=C=[N:2][CH3:1]>>N#C[CH2:3][CH3:1].[S-]C#[N:2]
broken C1–N2; formed C1–C3
reaction energy -53.7 ± 0.5 kcal/mol

C[N:1]=C=S.N#C[CH2-:2]>>C[N:1]([C-]=S)[CH2:2]C#N
formed N1–C2
reaction energy +9.1 ± 0.5 kcal/mol